Calculated reactions, lowest barriers found (gas phase, electronic energies; ±0.6 kcal/mol)

reaction, barrier, reaction energy (kcal/mol)
BC1C=CC=C=C1O>>Bc1ccccc1O  6.2  -77.6
BC1C=CC=C=C1O>>BC(O)=C1C=CC=C1  15.9  -43.2